Isomers by computed energy, kcal/mol (gas phase, no zero-point energy; best shapes found; ±0.6 kcal/mol)

CC#CC/C(C)=N/S < CC#CC/C(C)=[NH+]/[S-] < CC#C/C=C(\C)NS < C=C=C1CC1(C)NS
0.0, 1.7, 2.2, 28.2

CCON1[C]C(C)PC1 < CC1[C]N(CP)OCC1 < CC#CN(CP)OCC
0.0, 4.6, 16.1

C/N=C/C(O)(CN)N(C)C < CNCC(O)(C=N)N(C)C < CNCC(O)([C-]=N)[NH+](C)C
0.0, 4.3, 52.4

COC(C)/C=C(/C)C#N < C/C=C/C(C)(C#N)OC < COC1(C)C=C(C)C1=N < CO/C(C)=C/C(C)=C=N
0.0, 5.5, 20.1, 25.4

C/P=C\C1=CCC1 < C1=C(C2CP2)CC1 < CP/C=C1\C=CC1 < C=CC=C=CPC < CPCC1=CC=C1
0.0, 3.1, 3.4, 4.6, 37.7

C=C1CNC1(C=O)/C(C)=N/C < CN1C[C@@]23CN[C@]2(C=O)[C@@]13C < CN[C@@]1(C)CC2=CN[C@]21C=O
0.0, 29.3, 33.7

C/C=C/C(C#N)=C(/P)C(=O)F < CC(F)/C=C(\C#N)C(P)=C=O < CC(F)/C=C(\C#N)C(=P)C=O
0.0, 14.3, 15.7

B/C(CCC)=C(\C)O < B[C@@H]1CCC[C@]1(C)O < BC(CCC)C(C)=O < BCCC/C=C(/C)O
0.0, 0.5, 0.9, 5.7

C=C1CC[C@@]1(C#N)[C@@H](C)O < C=C1CC[C@]12C(=N)O[C@@H]2C < C[C@H]1OC[C@@H]2CC[C@]21C#N < C#CCCC(=C=N)C(C)O
0.0, 13.1, 15.7, 36.5

NC[C@@H]1C[C@H](Cl)OC(=O)N1 < NCC(CC(=O)Cl)NC=O < NCC(/C=C/Cl)NC(=O)O < NC[C@H](C[C@@H](O)Cl)N=C=O < NC[C@@H]1C[C@H](Cl)OC(O)=N1 < O[C@]12NC[C@H](C[C@H](Cl)O1)N2
0.0, 3.9, 7.2, 11.7, 13.1, 15.4